Computed reactions and their energies (electronic energies, gas phase; reactants and products apart; closed-shell steps only)

C=NC1C=NC1.NNSCS
  C=N[C@@H]1CN[C@@H]1N(N)SCS   ΔE = -23 ± 1 kcal/mol


CN(C)SC#CC(Cl)NF
  CN(C)SC#C/C=N\F.Cl   ΔE = +5 ± 1 kcal/mol
  C=NC.FNC(Cl)C=C=S   ΔE = -3 ± 1 kcal/mol
  CN(C)SC#C/C=N/F.Cl   ΔE = +6 ± 1 kcal/mol
  CN(C)SC(Cl)=C=CNF   ΔE = +1 ± 1 kcal/mol
  CN(C)SC#CC(=N)Cl.F   ΔE = -40 ± 1 kcal/mol
  CN(C)SC(=C=CCl)NF   ΔE = +1 ± 1 kcal/mol
  CN(C)S/C(F)=C1/NC1Cl   ΔE = -36 ± 1 kcal/mol


CCC1(N)C(N)=CN1SOC
  CC/C(N)=C(N)\C=N\SOC   ΔE = -17 ± 1 kcal/mol
  C=O.CCC1(N)C(N)=CN1S   ΔE = +13 ± 1 kcal/mol
  C=C.COSN1CC(N)=C1N   ΔE = +34 ± 1 kcal/mol


C/C=C(\N)C(C)C(=O)CF
  C/C=C(\N)C(C)/C(O)=C\F   ΔE = +11 ± 1 kcal/mol


C[C@@]1(F)C[C@@H]2CON21
  C=CCC(C)(F)N=O   ΔE = -13 ± 1 kcal/mol
  C=O.CC1(F)CC=N1   ΔE = -25 ± 1 kcal/mol
  C1=NOC1.C=C(C)F   ΔE = +12 ± 1 kcal/mol
  C=C1CC2CON12.F   ΔE = +20 ± 1 kcal/mol


C/N=c1/occ(O)s1.CCOC1CP1
  CCO[C@@H]1CP1[C@@]1(NC)OC=C(O)S1   ΔE = -7 ± 1 kcal/mol


CC[C@@]1(C(C)=S)C=C[C@@H]1F
  CC/C(=C/C=C/F)C(C)=S   ΔE = -9 ± 1 kcal/mol
  C/C(S)=C1\C=CC1F.C=C   ΔE = +28 ± 1 kcal/mol
  C=C=S.CCC1=CCC1F   ΔE = +27 ± 1 kcal/mol
  CC.CC(=S)C1=C(F)C=C1   ΔE = +49 ± 1 kcal/mol


COC1=C(F)CC1N
  C=C(F)/C(=C/N)OC   ΔE = -13 ± 1 kcal/mol
  C=C(F)/C(=C\N)OC   ΔE = -9 ± 1 kcal/mol
  C=[O+][C-]1[C@H](F)C[C@@H]1N   ΔE = +45 ± 1 kcal/mol
  COC1=C(F)[CH-]C1[NH3+]   ΔE = +62 ± 1 kcal/mol
  CO[C@@]12N[C@@H]1C[C@H]2F   ΔE = +12 ± 1 kcal/mol


C[C@]12C[C@@]1(C#N)C2
  C=C1CC(=C=N)C1   ΔE = +13 ± 1 kcal/mol


OC1C=COC1=S
  OC1=CC=[O+]C1[S-]   ΔE = +15 ± 1 kcal/mol
  OC1=C([S-])[O+]=CC1   ΔE = +35 ± 2 kcal/mol
  S[C@@]12OC=C[C@@H]1O2   ΔE = +20 ± 1 kcal/mol
  OC1C=CC(=S)O1   ΔE = -11 ± 1 kcal/mol
  C=COC(=S)C=O   ΔE = +16 ± 1 kcal/mol
  S=C1OC[C@@H]2O[C@H]12   ΔE = +12 ± 1 kcal/mol


N/C=C\C1(S)CC1
  N=CC=C1CC1.S   ΔE = +28 ± 1 kcal/mol
  CC/C(S)=C\C=N   ΔE = -11 ± 1 kcal/mol
  CCC(=S)/C=C\N   ΔE = -24 ± 1 kcal/mol
  C=C(/C=C\N)CS   ΔE = -9 ± 1 kcal/mol


CP(F)CC(=O)CN
  C=C(O)CN.C=PF   ΔE = +38 ± 1 kcal/mol
  C/P=C\C(=O)CN.F   ΔE = +41 ± 1 kcal/mol
  CP(F)CC1(O)CN1   ΔE = +23 ± 1 kcal/mol
  CP(F)/C=C(\O)CN   ΔE = +8 ± 1 kcal/mol
  CP(F)C/C(O)=C\N   ΔE = +11 ± 1 kcal/mol